Calculated barriers (gas phase, electronic energies; relative to separate molecules; ±0.8 kcal/mol)

**O=B/C=C(/O)Cl.S=C=C1NP1**

| product | barrier (kcal/mol) |
|---|---|
| [O-]B(/C=C(/O)Cl)[NH+]1PC1=C=S | -2.9 |
| [O-]/B=C/[C@@](O)(Cl)[C@@]1(C#[S+])NP1 | 19.0 |